Calculated reactions and barriers (electronic energies, gas phase; relative to the pair in contact; products in contact; ±0.8 kcal/mol)

Nc1ccc(C[S:1](=O)(=O)[Cl:2])cc1.[Br-:3] → Nc1ccc(C[S:1](=O)(=O)[Br:3])cc1.[Cl-:2] (substitution at sulfur): broken S1–Cl2; formed S1–Br3; ΔE = +5.8 kcal/mol   barrier 16.4 kcal/mol

Nc1ccc([CH2:1][S:2](=O)(=O)Cl)cc1.[Br-:3] → Nc1ccc([CH2:1][Br:3])cc1.O=[S:2]([O-])Cl (substitution at carbon): broken C1–S2; formed C1–Br3; ΔE = -6.6 kcal/mol   barrier 18.1 kcal/mol

Nc1ccc([CH2:1][S:2](=O)(=O)[Cl:3])cc1.[Br-] → Nc1ccc([CH:1]=[S:2](=O)=O)cc1.[Br-].[ClH:3] (loss of hydrogen chloride): broken C1–H4, S2–Cl3; formed Cl3–H4; ΔE = +19.6 kcal/mol   barrier 35.6 kcal/mol

Nc1cc[c:2]([CH2:1]S(=O)(=O)Cl)cc1.[Br-:3] → Nc1cc[c:2]([Br:3])cc1.O=S([O-])(Cl)=[CH2:1] (substitution at carbon): broken C1–C2; formed C2–Br3; ΔE = +32.4 kcal/mol   barrier 77.7 kcal/mol

---

C[C:1]#CCS(=O)(=O)Cl.[F-:2] → C/[C:1](=[C-]/CS(=O)(=O)Cl)[F:2] (addition): formed C1–F2; ΔE = -1.9 kcal/mol   barrier 7.5 kcal/mol

C[C:3]#C[CH2:1][S:2](=O)(=O)Cl.[F-:4] → C[C:3](=C=[CH2:1])[F:4].O=[S:2]([O-])Cl (exchange): broken C1–S2; formed C3–F4; ΔE = -40.1 kcal/mol   barrier 12.4 kcal/mol

---

N#CC[CH2:1][S:2](=O)(=O)Cl.[Br-:3] → N#CC[CH2:1][Br:3].O=[S:2]([O-])Cl (substitution at carbon): broken C1–S2; formed C1–Br3; ΔE = -9.8 kcal/mol   barrier 22.4 kcal/mol

N#CCC[S:1](=O)(=O)[Cl:2].[Br-:3] → N#CCC[S:1](=O)(=O)[Br:3].[Cl-:2] (substitution at sulfur): broken S1–Cl2; formed S1–Br3; ΔE = +31.8 kcal/mol   barrier 40.1 kcal/mol

---

C[CH2:1]S(=O)(=O)Cl.N#C[CH2-:2] → C[CH:1]=S(=O)([O-])Cl.N#C[CH3:2] (hydrogen transfer between molecules): broken C1–H3; formed H3–C2; ΔE = -19.8 kcal/mol   barrier 2.1 kcal/mol

C[CH2:1][S:2](=O)(=O)Cl.N#C[CH2-:3] → C[CH2:1][CH2:3]C#N.O=[S:2]([O-])Cl (substitution at carbon): broken C1–S2; formed C1–C3; ΔE = -59.3 kcal/mol   barrier 12.5 kcal/mol

CC[S:1](=O)(=O)[Cl:2].N#C[CH2-:3] → CC[S:1](=O)(=O)[CH2:3]C#N.[Cl-:2] (substitution at sulfur): broken S1–Cl2; formed S1–C3; ΔE = -48.6 kcal/mol   barrier 21.4 kcal/mol

---

CS(=O)(=O)[CH2:1]S(=O)(=O)Cl.C[S-:2] → CS(=O)([O-])=[CH:1]S(=O)(=O)Cl.C[SH:2] (hydrogen transfer between molecules): broken C1–H3; formed H3–S2; ΔE = -13.4 kcal/mol   barrier 1.4 kcal/mol

---

O=S(=O)(Cl)[CH2:1]CF.[O-]P(O)(O)=[O:2] → O=P(O)(O)[OH:2].O=S([O-])(Cl)=[CH:1]CF (hydrogen transfer between molecules): broken C1–H3; formed H3–O2; ΔE = -5.4 kcal/mol   barrier 3.8 kcal/mol

O=P(O)(O)[O-:3].O=[S:1](=O)(CCF)[Cl:2] → O=P(O)(O)[O:3][S:1](=O)(=O)CCF.[Cl-:2] (substitution at sulfur): broken S1–Cl2; formed S1–O3; ΔE = -33.7 kcal/mol   barrier 25.6 kcal/mol